Computed reactant, transition state and product (gas phase, electronic energies; ±3 kJ/mol)

C=CC(C)P1CCC=CN1 → C/C=C/C.C1=CN=PCC1

Reactant (Å):
C -0.116 2.474 -1.266
C -0.435 1.519 -0.391
C 0.363 1.208 0.830
C -0.498 1.159 2.095
P 1.434 -0.333 0.762
C 0.225 -1.705 0.969
C -0.873 -1.799 -0.089
C -0.336 -1.681 -1.485
C 0.849 -1.140 -1.799
N 1.733 -0.555 -0.897
H 0.759 3.094 -1.126
H -0.720 2.654 -2.143
H -1.321 0.920 -0.569
H 1.105 2.004 0.950
H -1.326 0.459 1.974
H 0.085 0.847 2.962
H -0.919 2.141 2.305
H -0.195 -1.648 1.974
H 0.840 -2.608 0.937
H -1.636 -1.037 0.100
H -1.385 -2.758 0.017
H -0.932 -2.072 -2.298
H 1.186 -1.133 -2.826
H 2.662 -0.384 -1.234

Transition state (Å), 174 kJ/mol above it:
C 0.452 1.934 -1.383
C -0.312 1.583 -0.250
C 0.317 1.399 0.993
C -0.504 1.159 2.239
P 1.439 -0.390 0.642
C 0.129 -1.664 0.922
C -0.936 -1.785 -0.161
C -0.314 -1.749 -1.530
C 0.862 -1.176 -1.828
N 1.694 -0.397 -0.993
H 1.248 2.658 -1.226
H -0.064 2.037 -2.329
H -1.296 1.149 -0.398
H 1.174 2.047 1.154
H -1.382 0.553 2.019
H 0.079 0.651 3.008
H -0.843 2.107 2.654
H -0.303 -1.518 1.912
H 0.698 -2.597 0.968
H -1.682 -0.994 -0.051
H -1.478 -2.724 -0.039
H -0.825 -2.272 -2.329
H 1.235 -1.254 -2.843
H 1.165 0.871 -1.400

Product (Å), at 88 kJ/mol:
C 0.395 2.233 -1.377
C -0.608 1.801 -0.358
C -0.413 1.824 0.962
C -1.414 1.370 1.975
P 2.024 -0.600 0.459
C 0.769 -1.830 1.043
C -0.388 -1.933 0.055
C 0.113 -2.231 -1.331
C 1.269 -1.727 -1.796
N 2.068 -0.814 -1.105
H 1.294 2.620 -0.901
H -0.016 3.007 -2.027
H -1.560 1.434 -0.732
H 0.537 2.191 1.340
H -2.331 1.029 1.497
H -1.022 0.549 2.580
H -1.669 2.175 2.665
H 0.428 -1.548 2.040
H 1.286 -2.793 1.134
H -0.948 -0.992 0.047
H -1.082 -2.711 0.371
H -0.487 -2.850 -1.984
H 1.614 -1.965 -2.795
H 0.689 1.395 -2.009

Changing bonds at start, saddle and product (Å; atoms numbered as listed): C3-P5 1.88, 2.14, 3.47; N10-H24 1.00, 1.43, 2.76; C1-H24 3.98, 1.28, 1.09


C[C@@H]1NC=C2NC[C@]21Cl → C[C@@H]1N[C@H](Cl)C2=C1CN2 ([1,3] shift of a group)

Reactant (Å):
C 0.150 0.072 -2.308
C 0.501 0.040 -0.842
N 1.100 -1.259 -0.427
C 0.992 -1.304 0.988
C -0.069 -0.579 1.356
N -0.536 0.339 2.370
C -0.846 1.291 1.235
C -0.622 0.160 0.194
Cl -2.202 -0.497 -0.374
H 1.048 -0.074 -2.909
H -0.284 1.035 -2.574
H -0.561 -0.713 -2.550
H 1.207 0.848 -0.606
H 2.039 -1.398 -0.767
H 1.702 -1.860 1.578
H -1.399 0.016 2.796
H -0.080 2.063 1.186
H -1.842 1.724 1.256

Transition state (Å), 92 kJ/mol above it:
C 0.091 0.082 -2.218
C 0.750 0.208 -0.859
N 1.306 -1.072 -0.357
C 1.018 -1.302 0.921
C 0.203 -0.258 1.360
N -0.578 0.407 2.355
C -0.913 1.415 1.256
C -0.062 0.574 0.323
Cl -2.254 -1.054 -0.173
H 0.807 -0.291 -2.952
H -0.242 1.068 -2.535
H -0.771 -0.574 -2.133
H 1.602 0.897 -0.912
H 1.859 -1.686 -0.927
H 1.377 -2.190 1.416
H -1.408 -0.145 2.562
H -0.522 2.402 1.492
H -1.964 1.425 0.985

Product (Å), at 8 kJ/mol:
C 0.028 0.141 -2.172
C 0.810 0.296 -0.874
N 1.318 -1.004 -0.337
C 0.579 -1.476 0.800
C -0.103 -0.231 1.203
N -0.777 0.503 2.230
C -0.817 1.636 1.210
C -0.017 0.722 0.291
Cl -0.705 -2.764 0.379
H 0.657 -0.291 -2.951
H -0.321 1.112 -2.524
H -0.834 -0.506 -2.016
H 1.674 0.942 -1.043
H 1.449 -1.712 -1.045
H 1.192 -1.998 1.526
H -1.694 0.144 2.471
H -0.315 2.525 1.581
H -1.826 1.870 0.878

Changing bonds at start, saddle and product (Å; atoms numbered as listed): C8-Cl9 1.80, 2.77, 3.55; C4-Cl9 3.56, 3.46, 1.87


C=NC#CC(C)CC → CCC(C)=C=C=NC ([1,5] hydrogen shift)

Reactant (Å):
C 3.496 -2.429 0.590
N 3.127 -1.585 -0.295
C 2.005 -0.866 -0.078
C 1.026 -0.162 0.022
C -0.180 0.664 0.125
C -0.168 1.769 -0.930
C -1.427 -0.226 0.029
C -2.726 0.524 0.287
H 2.946 -2.598 1.514
H 4.399 -2.996 0.406
H -0.181 1.130 1.116
H 0.747 2.354 -0.861
H -1.014 2.442 -0.800
H -0.219 1.336 -1.929
H -1.325 -1.038 0.750
H -1.447 -0.688 -0.961
H -2.922 1.274 -0.478
H -2.697 1.028 1.254
H -3.570 -0.165 0.296

Transition state (Å), 295 kJ/mol above it:
C 1.842 -1.012 0.996
N 2.746 -0.953 -0.025
C 2.071 -1.024 -1.140
C 1.036 -0.457 -1.559
C 0.093 0.226 -0.761
C -0.150 1.696 -1.008
C -1.126 -0.556 -0.294
C -1.755 -0.015 0.982
H 1.068 -1.779 0.997
H 2.233 -0.750 1.972
H 0.925 -0.026 0.442
H 0.756 2.183 -1.361
H -0.477 2.191 -0.095
H -0.932 1.830 -1.758
H -0.841 -1.601 -0.163
H -1.862 -0.539 -1.103
H -2.148 0.990 0.845
H -1.027 0.016 1.794
H -2.582 -0.651 1.296

Product (Å), at -3 kJ/mol:
C 2.872 -2.362 1.432
N 2.886 -1.269 0.465
C 1.815 -0.753 0.120
C 0.758 -0.171 -0.283
C -0.330 0.444 -0.722
C -0.252 1.573 -1.711
C -1.704 0.057 -0.239
C -2.414 1.193 0.494
H 3.286 -3.249 0.956
H 3.522 -2.097 2.262
H 1.870 -2.581 1.805
H 0.748 1.668 -2.124
H -0.517 2.516 -1.230
H -0.966 1.415 -2.522
H -1.618 -0.811 0.413
H -2.301 -0.240 -1.106
H -2.587 2.046 -0.161
H -1.821 1.533 1.343
H -3.380 0.860 0.866

Bond lengths, start to saddle to product (Å; atoms in order): C5-H11 1.09, 1.49, 4.51; C1-H11 5.14, 1.46, 1.09